Computed reactions, easiest found (gas phase, electronic energies; products apart; machine-learned potential)

C=C[C@H]1ON2CC[C@@]12C

| product | barrier (kcal/mol) | reaction energy (kcal/mol) | kind |
|---|---|---|---|
| C=CC=O.CC1=NCC1 | 36.1 ± 2.1 | -30.7 ± 0.6 | retro-[2+2] cycloaddition |
| C/C=C/ON1CC=C1C | 58.6 ± 0.6 | 0.9 ± 0.6 |  |
| C=C1CCN1O/C=C/C | 62.9 ± 0.7 | -1.8 ± 0.6 |  |
| C=C=CC1(C)CCN1O | 77.0 ± 0.7 | 2.3 ± 0.6 |  |
| C=C[C@@H](O)[C@]1(C)CC=N1 | 131.7 ± 0.6 | -43.0 ± 0.6 |  |